[R]CNC(=O)CB(O)O ([1,3] hydrogen shift): calculated barriers for 5 substituents R (electronic energies, gas phase; lowest routes found; machine-learned potential, ±0.7 kcal/mol)

R = 2-oxopropyl: CC(=O)CCNC(=O)CB(O)O → CC(=O)CC/N=C(/O)CB(O)O

| R | barrier (kcal/mol) | reaction energy (kcal/mol) |
|---|---|---|
| mercapto | 45.4 | 13.6 |
| 2-oxopropyl | 48.1 | 18.4 |
| isopropyl | 48.9 | 16.3 |
| H | 50.8 | 16.2 |
| chloromethyl | 51.5 | 18.2 |